Lowest calculated barriers found (gas phase, no zero-point energy; relative to separate molecules; machine-learned potential)

Reactions of C=C1CN1.C=NC1(O)CN1
→ OC1(NCCC2=NC2)CN1: barrier 76 ± 3 kJ/mol; ΔE -114 ± 3 kJ/mol  (addition)
→ N=C1CCN(C2(O)CN2)C1: barrier 155 ± 9 kJ/mol; ΔE -252 ± 3 kJ/mol
→ CN(CC1=NC1)C1(O)CN1: barrier 163 ± 3 kJ/mol; ΔE -86 ± 3 kJ/mol  (addition)
→ C=N[C@@]1(O)CN1[C@]1(C)CN1: barrier 187 ± 3 kJ/mol; ΔE -129 ± 3 kJ/mol  (addition)

Reactions of ClC1=CC=C=C1.N/C(F)=C1\CN1
→ N[C@@](F)(C1=NC1)[C@H]1C=CC=C1Cl: barrier -8 ± 9 kJ/mol; ΔE -430 ± 9 kJ/mol  (addition)
→ N=C(F)C1(C2(Cl)C=CC=C2)CN1: barrier -5 ± 9 kJ/mol; ΔE -483 ± 9 kJ/mol  (addition)